Isomers, calculated energies in kJ/mol (electronic energies, gas phase; best shapes found; machine-learned potential)

CC/C=C/C(O[B-](F)(F)F)=[S+]/C  0
C=CCC/C(O[B-](F)(F)F)=[S+]/C  11 ± 4
C/[S+]=C(/CC1CC1)O[B-](F)(F)F  33 ± 4
CS[C@]1([OH+][B-](F)(F)F)C[C@@H]2C[C@@H]21  135 ± 4

C/[N+]([O-])=C/C(C)(C)C  0
CO/N=C\C(C)(C)C  2 ± 2
CN(O)C1CC1(C)C  49 ± 2
[CH2-]/[N+](O)=C/C(C)(C)C  159 ± 2
[CH]N(C)OC(C)(C)C  168 ± 2

CO[SiH2]Cc1ccccc1  0
C1=CCC2(C=C1)CO[SiH2]C2  79 ± 3
CO[SiH]1CC12C=CCC=C2  195 ± 3

C[C@H]1CO[Si@@H](C2CCC2)O1  0
C[C@H]1CO[Si@H](C2CCC2)O1  3 ± 3
CC(=O)CO[SiH2]C1CCC1  154 ± 3
C=C(O)CO[SiH2]C1CCC1  200 ± 3
CC(=[OH+])CO[SiH-]C1CCC1  431 ± 9